Calculated relative energies of isomers, kcal/mol (gas phase, electronic energies; best shapes found; ±0.6 kcal/mol)

CC1(O)C=CCCS1  0.0
C=CCCSC(C)=O  0.7
CC(=O)/C=C\CCS  6.4
C[C@]12O[C@H]1CCCS2  10.0
C/C(O)=C/C=C\CS  13.4

---

O=C(C#CCCl)CS  0.0
OC(=C=CCCl)C=S  5.2
O/C(C#CCCl)=C/S  6.5
[O-]c1c[sH+]c(CCl)c1  8.8
OC(=C=C=CCl)CS  14.1